Easiest calculated reactions found for CP(C)CN=C=N, by partner (gas phase, no zero-point energy; relative to the pair in contact; products in contact; from a machine-learned potential, ±2 kJ/mol)

methanethiolate: CP(C)CN=C=[N-].CS, barrier 3 kJ/mol, ΔE -13 kJ/mol
methaniminium: C=N.CP(C)CN=C=[NH2+], barrier 17 kJ/mol, ΔE 15 kJ/mol
hydroxide: CP(C)/C=N/[C-]=N.O, barrier 22 kJ/mol, ΔE 5 kJ/mol
ammonium: CP(C)CN=C=[NH2+].N, barrier 22 kJ/mol, ΔE 17 kJ/mol
chloride: CP(C)CNC#N.[Cl-], barrier 81 kJ/mol, ΔE -47 kJ/mol
bromide: CP(C)CNC#N.[Br-], barrier 113 kJ/mol, ΔE -48 kJ/mol